Easiest reactions found, calculated (electronic energies, gas phase; products apart; from a machine-learned potential, ±0.5 kcal/mol)

**CC1=C2OSCC12**
- CC(=C=O)C1CS1: barrier 12 kcal/mol; reaction energy -61 kcal/mol
- CC1=CCSC1=O: barrier 13 kcal/mol; reaction energy -97 kcal/mol
- C=S.CC1=CC1=O: barrier 13 kcal/mol; reaction energy -12 kcal/mol  (retro-[4+2] cycloaddition)